Computed activation energies (electronic energies, gas phase; relative to separate molecules; closed-shell steps only; machine-learned potential)

N/[NH+:1]=[C:2](\[O-])[C:3]Cl>>N[NH:1][C:3](Cl)=[C:2]=O
broken N1–C2; formed N1–C3
activation energy 12 ± 2 kcal/mol

N/[NH+:1]=C(\[O-])[C:2]Cl>>[NH2+]=[N:1]/C([O-])=[CH:2]/Cl
broken N1–H3; formed C2–H3
activation energy 20 ± 2 kcal/mol

C=C(P(C)F)[CH3:1].NC1C=C[C:2]O1>>C=C(P(C)F)[CH2:1][C@H:2]1C=C[C@H](N)O1
broken C1–H3; formed C1–C2, H3–C2
activation energy 21 ± 1 kcal/mol

CC(P(C)F)=[CH2:1].NC1C=C[C:2]O1>>C/C(P(C)F)=[CH:1]\[C@H:2]1C=C[C@H](N)O1
broken C1–H3; formed C1–C2, H3–C2
activation energy 25 ± 1 kcal/mol

C1=C[N:1]2C(=[CH:4]O1)C[NH:3][CH2:2]2>>C1=C[N:1]=C(C[N:3]=[CH2:2])[CH2:4]O1
broken N1–C2, N3–H5; formed C4–H5
activation energy 60 ± 1 kcal/mol

C1=C2CNC[N:3]2[CH:2]=[CH:1][O:4]1>>C(C1=[N:3]CNC1)=[O:4].[CH:1]#[CH:2]
broken C1–O4, C2–N3
activation energy 70 ± 1 kcal/mol

C1=C2C[NH:4][CH2:3][N:2]2C=[CH:1]O1>>C1=C(C[N:4]=[CH2:3])[N:2]=C[CH2:1]O1
broken N2–C3, N4–H5; formed C1–H5
activation energy 77 ± 1 kcal/mol

C1=CN2C(=[CH:4]O1)[CH2:3][NH:2][CH2:1]2>>C1=CN([CH:1]=[NH:2])C(=[CH2:3])[CH2:4]O1
broken C1–H5, N2–C3; formed C4–H5
activation energy 81 ± 2 kcal/mol

C=C[C@H](C)[C@](C)([NH2:1])[SH:2]>>C=C[C@H](C)[C@](C)([NH3+:1])[S-:2]
broken S2–H3; formed N1–H3
activation energy 30 ± 1 kcal/mol

C=C[C@H](C)[C@:1](C)([NH2:2])[SH:3]>>C=CC(C)[C:1](C)=[NH:2].[SH2:3]
broken C1–S3, N2–H4; formed S3–H4
activation energy 39 ± 1 kcal/mol

C[C@@H:2](C=[CH2:1])[C@@:3](C)(S)[NH2:4]>>C/[CH:2]=C/[CH3:1].C[C:3](S)=[NH:4]
broken C2–C3, N4–H5; formed C1–H5
activation energy 49 ± 1 kcal/mol

C[C@H]([C@](C)(N)[SH:3])[CH:2]=[CH2:1]>>C[C@@H]1[C@](C)(N)[S:3][C@@H:2]1[CH3:1]
broken S3–H4; formed C1–H4, C2–S3
activation energy 55 ± 2 kcal/mol

C[C@H]([C@](C)(N)[SH:3])[CH:2]=[CH2:1]>>C[C@@H]1[C@](C)(N)[S:3][CH2:1][CH2:2]1
broken S3–H4; formed C1–S3, C2–H4
activation energy 62 ± 2 kcal/mol